Calculated barriers for different R in [R]C=C with ethanol (addition) (gas phase, electronic energies; relative to separate molecules; closed-shell steps only; lowest routes found; machine-learned potential, ±1.5 kJ/mol)

R = isopropyl: C=CC(C)C.CCO → CCOCCC(C)C

barrier, reaction energy (kJ/mol)
R = carboxy, 180, -70
R = dimethylphosphino, 206, -73
R = chloro, 229, -72
R = propargyl, 232, -69
R = isopropyl, 234, -67
R = cyclobutyl, 234, -62
R = isopropenyl, 237, -47
R = phenoxy, 246, -58